Computed activation energies (gas phase, no zero-point energy; relative to separate molecules; closed-shell steps only; machine-learned potential, ±0.7 kcal/mol)

BC.C#C/C=C/C=C

| product | barrier (kcal/mol) | kind |
|---|---|---|
| C=C/C=C/C(=C)BC | 0 | addition |
| C=C/C=C/C=C/BC | 2 | addition |
| C#CC/C=C\CBC | 21 | addition |
| C#CC(BC)/C=C\C | 22 | addition |
| C=CCC=C=CBC | 31 | addition |
| C=C=CC(BC)C=C | 33 | addition |
| C#CC(BC)/C=C/C | 46 | addition |

* * *

BC.C=C/C=C/C(F)(F)F

| product | barrier (kcal/mol) | kind |
|---|---|---|
| CBCC/C=C/C(F)(F)F | -2 | addition |
| CBC(C)/C=C/C(F)(F)F | 0 | addition |
| C=CCC(BC)C(F)(F)F | 1 | addition |
| C=CC(BC)CC(F)(F)F | 1 | addition |
| CBC/C=C\CC(F)(F)F | 23 | addition |

* * *

BC.C=C/C=C/CCl

| product | barrier (kcal/mol) | kind |
|---|---|---|
| C=CCC(BC)CCl | -3 | addition |
| C=CC(BC)CCCl | -3 | addition |
| B[C@@H](CCl)[C@@H](C)C=C | 18 |  |
| CBC(/C=C/C)CCl | 45 | addition |
| CBC/C=C/CCCl | 45 | addition |
| BCC/C=C\CCCl | 47 | addition |

* * *

BC.C=C/C=C\C(C)=O

| product | barrier (kcal/mol) | kind |
|---|---|---|
| C=CC1CC(C)=[O+][BH-]1C | 1 |  |
| CBC/C=C/CC(C)=O | 45 | addition |

* * *

BC.C=C/C=C\O

| product | barrier (kcal/mol) | kind |
|---|---|---|
| CBC(C)/C=C\O | -3 | addition |
| C=CC(BC)CO | -2 | addition |
| BCC(C)/C=C\O | 20 |  |

* * *

C=C/C=C/C.C=P(C)(C)C

| product | barrier (kcal/mol) | kind |
|---|---|---|
| C/C=C/C1CCP1(C)(C)C | 22 | [2+2] cycloaddition |

* * *

C=CC=C.C=P(C)(C)C

| product | barrier (kcal/mol) | kind |
|---|---|---|
| C=P(C)(C)CC/C=C\C | 58 | addition |

* * *

C#C/C=C/C=C.C=P(C)(C)C

| product | barrier (kcal/mol) | kind |
|---|---|---|
| C#CC1C(C=C)CP1(C)(C)C | 16 | [2+2] cycloaddition |
| C#CC1CP(C)(C)(C)C1C=C | 20 | [2+2] cycloaddition |

* * *

C=C/C=C/F.C=P(C)(C)C

| product | barrier (kcal/mol) | kind |
|---|---|---|
| C=CC1C(F)CP1(C)(C)C | 16 | [2+2] cycloaddition |

* * *

C=C/C=C\C.C=P(C)(C)C

| product | barrier (kcal/mol) | kind |
|---|---|---|
| C=CC1C(C)CP1(C)(C)C | 23 | [2+2] cycloaddition |
| C/C=C\C1CP(C)(C)(C)C1 | 37 | [2+2] cycloaddition |
| C=P(C)(C)CCC/C=C\C | 86 | addition |

* * *

C=C/C=C/Br.C=P(C)(C)C

| product | barrier (kcal/mol) | kind |
|---|---|---|
| CP1(C)(C)CCC=CC1Br | 16 | [4+2] cycloaddition |
| CP1(C)(C)CC(/C=C/Br)C1 | 30 | [2+2] cycloaddition |

* * *

C=C/C=C/C1CC1.O=[N+]([O-])O

| product | barrier (kcal/mol) | kind |
|---|---|---|
| C/C=C\C(O[N+](=O)[O-])C1CC1 | 30 | addition |
| ON1OCC(/C=C/C2CC2)O1 | 31 | [3+2] cycloaddition |
| C=C[C@@H]1ON(O)O[C@H]1C1CC1 | 31 | [3+2] cycloaddition |